Lowest calculated barriers found (gas phase, no zero-point energy; relative to the pair in contact; products in contact; closed-shell steps only)

Reactant: BrCCOc1ccccc1.[OH-]
Product: C=COc1ccccc1.O.[Br-]
Barrier: 0.15 ± 0.03 eV
Reaction energy: -1.58 ± 0.03 eV

Reactant: BrCCOc1ccccc1.[OH-]
Product: BrCCOc1[c-]cccc1.O
Barrier: 0.36 ± 0.03 eV
Reaction energy: +0.30 ± 0.03 eV

Reactant: BrCCOc1ccccc1.[OH-]
Product: OCCBr.[O-]c1ccccc1
Barrier: 0.88 ± 0.03 eV
Reaction energy: -1.09 ± 0.03 eV

Reactant: BrCCOc1ccccc1.[OH-]
Product: OC1C=C[CH-]C(OCCBr)=C1
Barrier: 1.00 ± 0.03 eV
Reaction energy: +0.63 ± 0.03 eV

* * *

Reactant: CC#[O+].N#CCCBr
Product: CC(=[OH+])N=C=CCBr
Barrier: 1.77 ± 0.02 eV
Reaction energy: +0.61 ± 0.02 eV

Reactant: CC#[O+].N#CCCBr
Product: C/C(Br)=[O+]/CCC#N
Barrier: 2.33 ± 0.02 eV
Reaction energy: +0.50 ± 0.02 eV

Reactant: CC#[O+].N#CCCBr
Product: Br.N#CCCCC#[O+]
Barrier: 3.76 ± 0.02 eV
Reaction energy: +0.43 ± 0.03 eV

* * *

Reactant: CC(Br)C(N)=O.O=[N+]=O
Product: C/C(Br)=C(\[NH3+])O[N+](=O)[O-]
Barrier: 3.35 ± 0.03 eV
Reaction energy: +0.81 ± 0.03 eV

* * *

Reactant: C=[O+]C.CC(Br)C(=O)O
Product: C=O.COC(=[OH+])C(C)Br
Barrier: 0.66 ± 0.03 eV
Reaction energy: -0.06 ± 0.03 eV

* * *

Reactant: COC(C)Br.C[C+](C)C
Product: Br.C/C=[O+]/C.C=C(C)C
Barrier: 0.38 ± 0.03 eV
Reaction energy: +0.27 ± 0.03 eV

* * *

Reactant: Cc1ccc(CCBr)cc1.[C-]#N
Product: Cc1ccc(CCC#N)cc1.[Br-]
Barrier: 0.56 ± 0.04 eV
Reaction energy: -1.83 ± 0.04 eV

Reactant: Cc1ccc(CCBr)cc1.[C-]#N
Product: C#N.C=Cc1ccc(C)cc1.[Br-]
Barrier: 1.10 ± 0.04 eV
Reaction energy: -0.95 ± 0.04 eV

Reactant: Cc1ccc(CCBr)cc1.[C-]#N
Product: CC1=C[CH-]C(CCBr)=CC1C#N
Barrier: 1.59 ± 0.04 eV
Reaction energy: +1.20 ± 0.04 eV

Reactant: Cc1ccc(CCBr)cc1.[C-]#N
Product: C[C-]1C=CC(C#N)(CCBr)C=C1
Barrier: 1.73 ± 0.04 eV
Reaction energy: +1.26 ± 0.04 eV

* * *

Reactant: C=C[O-].Nc1ccc(CCBr)cc1
Product: C=CO.[NH-]c1ccc(CCBr)cc1
Barrier: 0.13 ± 0.04 eV
Reaction energy: +0.11 ± 0.04 eV

Reactant: C=C[O-].Nc1ccc(CCBr)cc1
Product: C=COCCc1ccc(N)cc1.[Br-]
Barrier: 0.69 ± 0.04 eV
Reaction energy: -0.99 ± 0.04 eV

* * *

Reactant: COCCBr.[OH-]
Product: COCCO.[Br-]
Barrier: 0.22 ± 0.02 eV
Reaction energy: -2.07 ± 0.02 eV

Reactant: COCCBr.[OH-]
Product: C=COC.O.[Br-]
Barrier: 0.25 ± 0.02 eV
Reaction energy: -2.18 ± 0.02 eV

Reactant: COCCBr.[OH-]
Product: C[O-].OCCBr
Barrier: 1.32 ± 0.02 eV
Reaction energy: +0.03 ± 0.02 eV